Calculated start, saddle point and product (gas phase, electronic energies; ±6 kJ/mol)

C/C=C(\O)C[C@H]1S[C@H]1C → C[C@@H]1[C@H]([S-])CC(=[OH+])[C@@H]1C ([1,5] shift of a group)

21
reactant, positions in Å
C -2.393 -0.094 1.702
C -1.233 0.264 0.829
C 0.036 0.275 1.241
O 0.329 -0.054 2.543
C 1.236 0.621 0.409
C 0.918 1.050 -0.999
S 2.249 0.942 -2.236
C 0.658 0.067 -2.078
C 0.669 -1.416 -1.831
H -2.057 -0.392 2.691
H -2.969 -0.915 1.273
H -3.075 0.750 1.815
H -1.424 0.538 -0.198
H 1.279 -0.038 2.662
H 1.781 1.431 0.904
H 1.916 -0.235 0.387
H 0.361 1.975 -1.065
H -0.060 0.392 -2.822
H 0.839 -1.951 -2.764
H -0.290 -1.733 -1.419
H 1.457 -1.697 -1.137

21
transition state, 201 kJ/mol above the reactant
C -2.154 -0.379 0.879
C -1.002 0.475 0.435
C 0.212 0.477 1.109
O 0.388 -0.371 2.128
C 1.388 1.094 0.431
C 0.991 1.064 -1.068
S 2.178 0.631 -2.309
C 0.015 -0.051 -1.226
C 0.397 -1.488 -0.986
H -1.808 -1.260 1.412
H -2.737 -0.701 0.017
H -2.822 0.176 1.539
H -1.252 1.402 -0.065
H 1.324 -0.421 2.341
H 1.601 2.109 0.762
H 2.281 0.484 0.603
H 0.498 2.008 -1.310
H -0.739 0.090 -1.995
H 0.698 -1.960 -1.915
H -0.459 -2.032 -0.583
H 1.231 -1.572 -0.291

21
product, +141 kJ/mol relative to the reactant
C -1.987 -0.467 0.884
C -0.911 0.424 0.297
C 0.324 0.585 1.117
O 0.519 -0.305 2.096
C 1.419 1.185 0.375
C 0.940 0.935 -1.158
S 2.359 0.481 -2.068
C -0.251 -0.043 -1.043
C 0.161 -1.504 -0.990
H -1.593 -1.444 1.151
H -2.789 -0.605 0.160
H -2.414 -0.021 1.782
H -1.318 1.423 0.111
H 1.413 -0.211 2.441
H 1.540 2.258 0.479
H 2.381 0.697 0.578
H 0.554 1.902 -1.483
H -0.935 0.111 -1.881
H 0.699 -1.770 -1.896
H -0.712 -2.149 -0.893
H 0.828 -1.703 -0.149

Changing bonds at start, saddle and product (Å; atoms numbered as listed): S7–C8 1.82, 2.51, 2.85; C2–C8 3.47, 2.02, 1.56